Partners for C=CCC1=CC(=O)NC1=O: lowest computed barriers found (electronic energies, gas phase; relative to separate molecules; ±0.9 kcal/mol)

| partner | products | barrier (kcal/mol) | reaction energy (kcal/mol) |
|---|---|---|---|
| hydrogen chloride | C=CCC1=CC(O)(Cl)NC1=O | 26 | +5 |
| hydrazine | C=CCC1=CC(=O)NC1(O)NN | 38 | -3 |
| hydrogen cyanide | C=CCC1=CC(=O)N=C1OC=N | 35 | +17 |
| formonitrile oxide | C=CC[C@]12ON=C[C@H]1C(=O)NC2=O | 9 | -44 |
| 1-methoxybutadiene | C=CC[C@]12CC=C[C@H](OC)[C@H]1C(=O)NC2=O | 16 | -39 |
| methanethiol | C=CC/C(=C/C(N)=O)C(=O)SC | 38 | -1 |
| pyridine | O=C1C=C(C[C@H]2C[C@@H]3C=C[C@H]2C=N3)C(=O)N1 | 30 | -6 |
| ozone | O=C1C=C(CC2COOO2)C(=O)N1 | 5 | -57 |
| acetic acid | C=CC[C@H]1C(=O)NC(=O)[C@@H]1OC(C)=O | 37 | -11 |
| phenol | C=CC[C@H]1C(=O)NC(=O)[C@@H]1[C@H]1C=CC=CC1=O | 34 | -5 |
| hydroxylamine | C=CCC1=CC(O)(ON)NC1=O | 39 | -2 |
| phosphaethene | C=CCC1=CC(=O)N=C1OPC | 25 | -14 |